Loss of hydrogen chloride, calculated barrier and reaction energy (electronic energies, gas phase; products apart; closed-shell steps only; machine-learned potential)

(barrier, reaction energy; kJ/mol)
C/C(=C(/N)Cl)[C@H](NN)[C@H](C)N>>CC(=C=N)[C@H](NN)[C@H](C)N.Cl  161 ± 3  +117 ± 3
CO[P+](OC)(OCC=O)[O][Al-]([Cl])([Cl])[Cl]>>CO[P+]1(OC)OC[C](=O)[Al-]([Cl])([Cl])[O]1.Cl  276 ± 4  +197 ± 4
C[C@H]1CC([C@@H](Cl)CN)=C1F>>C[C@H]1CC2=CCN[C@]21F.Cl  178 ± 3  +48 ± 3
CC(C)=NC(C)Cl>>C=C(C)/N=C/C.Cl  159 ± 2  +76 ± 2
O=C1CC(Cl)C(=O)S1>>Cl.O=C1C=CC(=O)S1  254 ± 2  +50 ± 2
O=C[C@H]1CN[C@]1(F)Cl>>Cl.O=CC1CN=C1F  140 ± 2  +67 ± 2
N=C1CC=C(N)C1(S)Cl>>Cl.N=C1CC=C(N)C1=S  135 ± 3  +11 ± 3
C=C[C@H](CN)[C@@H](Cl)OC>>C=C/C(=C\OC)CN.Cl  148 ± 3  +68 ± 3
O=C(O)C(CP)C(=O)Cl>>Cl.O=C(O)C1CPC1=O  243 ± 3  +72 ± 3
C/C(N)=C(\Br)C(=O)Cl>>CC(=N)C(Br)=C=O.Cl  121 ± 2  +138 ± 2
CCC(O)/C=C(/C)Cl>>C=C=CC(O)CC.Cl  268 ± 2  +135 ± 2
C#CC(C=O)C(C)(C)Cl>>C#CC(C=O)C(=C)C.Cl  229 ± 3  +82 ± 3